Loss of carbon monoxide, calculated barrier and reaction energy (gas phase, electronic energies; products apart; closed-shell steps only; machine-learned potential, ±0.5 kcal/mol)

(barrier, reaction energy; kcal/mol)
C#CC(=O)C(=O)/C(Cl)=C/C>>C#CC(=O)/C(Cl)=C/C.[C-]#[O+]  60.1  -2.9
O=C1OCNC1O>>O=CNCO.[C-]#[O+]  60.4  0.7
O=C(Cl)CC1CN1>>ClCC1CN1.[C-]#[O+]  82.1  11.6
CN=C(C=O)C=O>>CN[C]C=O.[C-]#[O+]  54.5  29.1
CO/C(Cl)=C(\C#N)C=O>>CO/C(Cl)=C\C#N.[C-]#[O+]  79.0  0.2
C=C(CC(C)C)OC=O>>C=C(O)CC(C)C.[C-]#[O+]  64.5  5.6
CN=C(C=O)C=O>>C/N=C/C=O.[C-]#[O+]  78.8  -4.1
CC1(CN=O)COC1=O>>CC1(CN=O)CO1.[C-]#[O+]  87.1  26.2